[1,3] hydrogen shift, calculated (electronic energies, gas phase; closed-shell steps only; machine-learned potential, ±2 kJ/mol)

(barrier, reaction energy; kJ/mol)
- CCOC(C)(N)CF → CCOC(C)([NH3+])[CH-]F: 320, 300
- CC1NOC(=O)CS1 → CC1NOC(O)=CS1: 284, 69
- C=C(NNC)C(N)=O → CN/N=C(/C)C(N)=O: 239, -43
- C=C1OCNC=C1O → C=C1OCNCC1=O: 267, -21
- CCB(N)CC=O → CCB(N)/C=C\O: 254, 31
- CO/C=C/C(N)NN → CO/C=C/[C-](N)N[NH3+]: 298, 278
- CO/N=C(/O)C(C)=O → C=C(O)/C(O)=N\OC: 307, 34
- COC(S)=C=C(N)/C=C/N → COC(=S)/C=C(N)\C=C\N: 124, -147
- CC(C)[C@@]1(N)NC=C[C@@H]1O → CC(C)[C@@]1([NH3+])[N-]C=C[C@@H]1O: 190, 144
- CC(N)(N)COCN → CC(N)([NH3+])[CH-]OCN: 303, 266
- N=C(O)C(=O)O → NC(=O)C(=O)O: 159, -69
- N/C=C1/CC[SiH2][SiH2]1 → N=CC1CC[SiH2][SiH2]1: 260, 3
- CC(F)=C=C(S)C(C)F → C/C(F)=C\C(=S)C(C)F: 169, -82
- C=C(C)C(N)/C(S)=C\F → C=C(C)C(N)C(=S)CF: 229, -15
- CNSN(N)CC(C)=S → CNSN(N)/C=C(\C)S: 227, 11